Calculated barriers for different R in [R]CN=C=S with nitrone (addition) (electronic energies, gas phase; relative to separate molecules; lowest routes found; machine-learned potential, ±9 kJ/mol)

R = ethynyl: C#CCN=C=S.C=[N+](C)[O-] → C#CCN(C#[S+])CN(C)[O-]

barrier relative to R = H, reaction energy (kJ/mol)
R = 2-thienyl, +8, +95
R = silyl, +20, +97
R = acetyl, -5, +94
R = trifluoromethyl, +25, +112
R = ethynyl, -2, +99
R = H, 0, +100
(R = H: 117 kJ/mol)